Isomers, calculated energies in kcal/mol (electronic energies, gas phase; best shapes found; ±0.5 kcal/mol)

| isomer | energy |
|---|---|
| CC(=O)NCC#N | 0 |
| [C-]#[N+]CNC(C)=O | 21 |
| CC(=O)N1C=NC1 | 30 |
| C=N[C]NC(C)=O | 44 |
| C=N[C]OC(C)=N | 65 |

| isomer | energy |
|---|---|
| CC(=O)NC(C)NN | 0 |
| C[C@H]1NN[C@](C)(O)N1 | 9 |
| C/C([O-])=N/C(C)[NH2+]N | 32 |
| CC(=O)N[C-](C)N[NH3+] | 58 |

| isomer | energy |
|---|---|
| C=C/C(CC(F)(F)F)=[O+]/COC | 0 |
| C=CC(CC(F)(F)F)OC[O+]=C | 13 |
| COC[O+]1CC=C1CC(F)(F)F | 26 |

| isomer | energy |
|---|---|
| [C-]#[N+][SiH2]C | 0 |
| N#CC[SiH3] | 10 |
| [C-]#[N+]C[SiH3] | 37 |
| [CH2-][N+]#C[SiH3] | 59 |
| [SiH3]C1C=N1 | 59 |

| isomer | energy |
|---|---|
| O=CCC(F)CCl | 0 |
| O=CCC(Cl)CF | 2 |
| O=CC(CF)CCl | 3 |
| O/C=C/C(Cl)CF | 9 |

| isomer | energy |
|---|---|
| C/C=C/C(=N)C1=NC1 | 0 |
| C/C=C\C(=N)C1=NC1 | 4 |
| CC=C=C(N)C1=NC1 | 16 |
| CC#C/C(N)=C1/CN1 | 21 |
| CC=C=C(N)C1=CN1 | 50 |